Substituent effects on [R]CC(=O)F with hydrazine (addition), calculated (gas phase, electronic energies; relative to separate molecules; lowest routes found; from a machine-learned potential)

R = difluoromethyl: NN.O=C(F)CC(F)F → NNC(O)(F)CC(F)F

| R | barrier (eV) | reaction energy (eV) |
|---|---|---|
| carboxy | 1.02 ± 0.03 | -0.60 ± 0.03 |
| methoxycarbonyl | 1.03 ± 0.03 | -0.59 ± 0.03 |
| difluoromethyl | 1.11 ± 0.03 | -0.47 ± 0.03 |
| aminomethyl | 1.21 ± 0.02 | -0.45 ± 0.02 |
| chloro | 1.23 ± 0.02 | -0.59 ± 0.02 |
| hydroxy | 1.29 ± 0.02 | -0.63 ± 0.02 |
| 4-methoxyphenyl | 1.30 ± 0.04 | -0.54 ± 0.04 |
| ethyl | 1.32 ± 0.02 | -0.32 ± 0.02 |
| acetamido | 1.36 ± 0.03 | -0.58 ± 0.03 |
| trimethylsilyl | 1.41 ± 0.03 | -0.25 ± 0.03 |
| methoxy | 1.52 ± 0.02 | -0.50 ± 0.02 |